Isomers by computed energy, kJ/mol (gas phase, electronic energies; best shapes found; ±3 kJ/mol)

isomer,energy
CC1=CCC/C(=N\O)C1C,0
CC1=CCN(O)C(C)=C1C,58
C=C/C(C)=C(C)\C(C)=N\O,75
CC1=C(C)[C@]2(C)C[C@@H]2N1O,93